Calculated relative energies of isomers, kcal/mol (gas phase, electronic energies; best shapes found; from a machine-learned potential)

CCCC(O)C(N)=O  0.0
CCCC(O)C(=N)O  12.7 ± 0.6
CCC/C(O)=C(/N)O  25.6 ± 0.6
CCC[C@H]1O[C@@]1(N)O  31.7 ± 0.6

CC1[SiH2]OCC1=N  0.0
CC1[SiH2]OC=C1N  3.2 ± 0.5
CC[SiH2]OC=C=N  29.4 ± 0.5
CC1=C([NH3+])[CH-]O[SiH2]1  67.0 ± 0.5

CC1[SiH2]NC1(C)C  0.0
C=CC(C)(C)N[SiH3]  9.5 ± 0.5
CCC(C)(C)N=[SiH2]  26.1 ± 0.5

Nc1cnc[nH]1  0.0
N=C1CN=CN1  5.6 ± 0.4
NC1=NCN=C1  5.9 ± 0.4
N=C1C=NCN1  11.5 ± 0.4
NC1C=NC=N1  18.0 ± 0.4
[NH3+]c1c[n-]cn1  34.4 ± 0.4
[NH-]C1=CN=C[NH2+]1  56.1 ± 0.4

CC(=O)Cc1cnc[nH]1  0.0
C=C(O)Cc1cnc[nH]1  11.7 ± 0.6
CC(=O)CC1=NCN=C1  16.0 ± 0.6
CC(=O)CC1C=NC=N1  18.1 ± 0.6

C=NNC(=C=C(S)OC)CC  0.0
CCC(=C=C(S)OC)/N=N/C  1.4 ± 0.8
CN/N=C1/C(=C(/S)OC)C1C  11.3 ± 0.8
CCC(=C=C([S-])OC)/N=[NH+]/C  12.0 ± 0.8

O=C1SN=C2OCCN2C1Cl  0.0
O=C1/C=N\CCO/C(Cl)=N/S1  36.6 ± 2.1
O=C=CN1CCOC1(Cl)N=S  66.3 ± 2.1

O[Si@H]1CC[C@@H]2C[C@@]21F  0.0
OC[Si@H](F)[C@@]12C[C@@H]1C2  17.7 ± 0.6
OC[SiH]1CC=C(F)C1  23.5 ± 0.6
OC[SiH]1CCC=C1F  29.0 ± 0.6
F[C@@H]1C[C@H]1C[Si@@H]1CO1  45.8 ± 0.6
OC[Si@H]1C[C@@H]2C[C@@]21F  54.6 ± 0.6
C=CC/C(F)=[SiH]\CO  78.8 ± 0.6

CN[C@H]1CO[C@@H](Cl)N1N  0.0
C/N=C/N(N)C(Cl)OC  3.5 ± 0.7
C/N=C(\Cl)N(N)COC  6.9 ± 0.7

CC1C[SiH2]CC(=N)S1  0.0
CC1C[SiH2]C=C(N)S1  1.5 ± 0.6
C/C=C/[SiH2]CC(N)=S  6.1 ± 0.6
C/C=C\[SiH2]CC(N)=S  6.6 ± 0.6
C=CC[SiH2]CC(N)=S  6.8 ± 0.6
CC(S)C[SiH2]C=C=N  24.6 ± 0.6
CC1C[SiH2]C=C([NH-])[SH+]1  55.0 ± 0.6
CC1C[SiH2][C-]=C([NH3+])S1  62.7 ± 0.6